Loss of isocyanic acid, calculated barrier and reaction energy (electronic energies, gas phase; products apart; closed-shell steps only; machine-learned potential, ±0.6 kcal/mol)

barrier, reaction energy in kcal/mol
N#COC(=O)C1CCO1>>N=C=O.O=C=C1CCO1  46  18
O=C1N[SiH2]CO1>>C1O[SiH2]1.N=C=O  57  45
CC(C)=C(OC#N)C(Cl)CN>>CC(C)=C=C(Cl)CN.N=C=O  47  3
CC=C=C(S)OC#N>>CC=C=C=S.N=C=O  25  -17